Calculated reactions (gas phase, no zero-point energy; relative to separate molecules; closed-shell steps only; machine-learned potential, ±0.7 kcal/mol)

Start: C/C=N/C#CBr.CN(C)CC=O
- C[C@@H]1N=C=C(Br)[C@H](CN(C)C)O1: activation energy 20.6 kcal/mol  ([4+2] cycloaddition)
- CCN=C=C(Br)C(=O)CN(C)C: activation energy 41.9 kcal/mol  (addition)

* * *

Start: CC[C@@H](C)[C@@H](CN)OC
- C=C(OC)C(C)CC.N: activation energy 74.7 kcal/mol  (loss of ammonia)
- C.CCC(C)(C=O)CN: activation energy 94.0 kcal/mol  (loss of methane)

* * *

Start: CN([C@@H]1CN1)[C@@H](F)S
- CN(C=S)C1CN1.F: activation energy 26.2 kcal/mol  (loss of hydrogen fluoride)
- C[NH+](C(F)[S-])C1CN1: activation energy 30.9 kcal/mol  ([1,3] hydrogen shift)